Easiest reactions found, calculated (gas phase, electronic energies; relative to separate molecules; products apart, ions in contact; closed-shell steps only)

# C=COC(=C=N)CN
1. C/C=[O+]\[C-](C#N)CN; barrier 132 ± 2 kJ/mol, ΔE +45 ± 2 kJ/mol
2. NCC#CNCC=O; barrier 177 ± 2 kJ/mol, ΔE -9 ± 2 kJ/mol
3. CC=O.N=C=C=CN; barrier 235 ± 2 kJ/mol, ΔE +13 ± 2 kJ/mol
4. CC1NCC(=C=N)O1; barrier 249 ± 2 kJ/mol, ΔE -72 ± 2 kJ/mol
5. N=C1CCO/C1=C/N; barrier 257 ± 9 kJ/mol, ΔE -172 ± 2 kJ/mol
6. C#C.N=CC(=O)CN; barrier 262 ± 3 kJ/mol, ΔE +32 ± 2 kJ/mol

# CCC#C[C@@H]1C[C@H]1O[SiH3]
1. CCC#CC/C=C/O[SiH3]; barrier 267 ± 9 kJ/mol, ΔE -30 ± 3 kJ/mol
2. CCC#C/C(C)=C\O[SiH3]; barrier 308 ± 9 kJ/mol, ΔE -58 ± 3 kJ/mol
3. CC=C=C=CC(C)O[SiH3]; barrier 311 ± 3 kJ/mol, ΔE -6 ± 3 kJ/mol
4. CC[C@@H]1[SiH2]O[C@@H]2CC=C12; barrier 326 ± 3 kJ/mol, ΔE -116 ± 3 kJ/mol
5. CCC=C=C/C=C/O[SiH3]; barrier 371 ± 9 kJ/mol, ΔE -41 ± 3 kJ/mol

# CC(=O)C(O)(CN)C[SiH2]O
1. C[C@@H]1O[Si@H](O)C[C@]1(O)CN; barrier 177 ± 3 kJ/mol, ΔE -143 ± 3 kJ/mol
2. C[C@@]1(O)O[SiH2]C[C@@]1(O)CN; barrier 200 ± 3 kJ/mol, ΔE +7 ± 3 kJ/mol
3. C[C@@]1(O)O[C@]1(CN)C[SiH2]O; barrier 234 ± 3 kJ/mol, ΔE +87 ± 3 kJ/mol
4. C=C(O)C(O)(CN)C[SiH2]O; barrier 330 ± 3 kJ/mol, ΔE +47 ± 3 kJ/mol
5. CC(=O)C(C)(CN)O[SiH2]O; barrier 344 ± 3 kJ/mol, ΔE -104 ± 3 kJ/mol

# OC1=CN1CBr
1. C=N/C(O)=C\Br; barrier 53 ± 2 kJ/mol, ΔE -229 ± 2 kJ/mol
2. O[C]/C=N/CBr; barrier 60 ± 2 kJ/mol, ΔE -51 ± 2 kJ/mol
3. OC1=NC(Br)C1; barrier 75 ± 9 kJ/mol, ΔE -273 ± 2 kJ/mol

# C/C(S)=C1/CP1.NOC1C=C1F
1. C[C@@](S)(C1=PC1)[C@@]1(F)C[C@@H]1ON; barrier 85 ± 4 kJ/mol, ΔE -186 ± 4 kJ/mol
2. C=C(S)[C@@]1([C@@]2(F)C[C@@H]2ON)CP1; barrier 94 ± 4 kJ/mol, ΔE -231 ± 4 kJ/mol
3. C=C(S)[C@@]1([C@H]2[C@H](F)[C@@H]2ON)CP1; barrier 109 ± 4 kJ/mol, ΔE -217 ± 4 kJ/mol

# C=C/C(O)=C(/N)F
1. C/C=C(\[O-])C(=[NH2+])F; barrier 187 ± 2 kJ/mol, ΔE +47 ± 2 kJ/mol
2. NC1(F)CC=C1O; barrier 190 ± 2 kJ/mol, ΔE +22 ± 2 kJ/mol
3. C/C=C(/O)C(=N)F; barrier 271 ± 2 kJ/mol, ΔE -28 ± 2 kJ/mol
4. C=CC(O)=C=N.F; barrier 274 ± 2 kJ/mol, ΔE +116 ± 2 kJ/mol
5. C/C=C(\O)C(=N)F; barrier 312 ± 2 kJ/mol, ΔE -58 ± 2 kJ/mol

# CC(=C=N)N(C)C
1. C=[N+](C)[C-](C)C=N; barrier 146 ± 2 kJ/mol, ΔE +29 ± 2 kJ/mol
2. C=C=C=N.CNC; barrier 285 ± 2 kJ/mol, ΔE +144 ± 2 kJ/mol
3. CC1=C(N)CN1C; barrier 378 ± 2 kJ/mol, ΔE -11 ± 2 kJ/mol

# C=C(C)C(C)(OC)[SiH2]N
1. C=O.CC(C)=C(C)[SiH2]N; barrier 174 ± 3 kJ/mol, ΔE +32 ± 3 kJ/mol
2. C=C(C)[C@@H](C)[Si@@H](N)OC; barrier 185 ± 3 kJ/mol, ΔE -191 ± 3 kJ/mol
3. CO[C@@]1(C)[SiH2]NC[C@@H]1C; barrier 352 ± 3 kJ/mol, ΔE -22 ± 3 kJ/mol

# CP1[C@@H](N)[C@@H]1C(F)=S
1. CP1C=C(F)SC1N; barrier 98 ± 2 kJ/mol, ΔE -44 ± 2 kJ/mol
2. C/P(=C\C(F)=S)=C/N; barrier 113 ± 2 kJ/mol, ΔE +75 ± 2 kJ/mol
3. CPC(C=N)C(F)=S; barrier 180 ± 9 kJ/mol, ΔE +7 ± 2 kJ/mol
4. C=PC(N)/C=C(\F)S; barrier 192 ± 2 kJ/mol, ΔE +80 ± 2 kJ/mol
5. CP(F)C(N)C=C=S; barrier 238 ± 2 kJ/mol, ΔE -51 ± 2 kJ/mol
6. CP1C(=C=S)C1N.F; barrier 256 ± 2 kJ/mol, ΔE +107 ± 2 kJ/mol
7. CP1/C(=C(/F)S)C1N; barrier 271 ± 2 kJ/mol, ΔE +84 ± 2 kJ/mol

# Cc1cncp1Cl.OCC=S
1. C[C@@]12C=N[C@@H](S[C@H]1CO)P2Cl; barrier 30 ± 3 kJ/mol, ΔE -145 ± 3 kJ/mol
2. C=C1C(SCCO)N=CP1Cl; barrier 97 ± 3 kJ/mol, ΔE -84 ± 3 kJ/mol
3. CC1=CNCP1Cl.O=CC=S; barrier 113 ± 3 kJ/mol, ΔE -27 ± 3 kJ/mol
4. CC1C=[N+]=CP1Cl.O/C=C/[S-]; barrier 141 ± 9 kJ/mol, ΔE +75 ± 9 kJ/mol
5. CC1(C(=S)CO)C=NCP1Cl; barrier 152 ± 9 kJ/mol, ΔE -111 ± 3 kJ/mol

# NC1SC=C1Br.S=C1CN=CS1
1. N[C@@H]1SC[C@]1(Br)Sc1cncs1; barrier 83 ± 4 kJ/mol, ΔE -143 ± 4 kJ/mol
2. N[C@@H]1S[C@@H]([C@H]2N=CC(=S)S2)[C@@H]1Br; barrier 120 ± 4 kJ/mol, ΔE -124 ± 4 kJ/mol
3. S[C@@]1(N[C@H]2SC=C2Br)CN=CS1; barrier 125 ± 4 kJ/mol, ΔE -26 ± 4 kJ/mol

# C/N=C(\N)Cl.ONOO
1. C/N=C(\N)Cl.O.O=NO; barrier 75 ± 3 kJ/mol, ΔE -257 ± 3 kJ/mol
2. C/N=C(\N)Cl.N=O.OO; barrier 116 ± 3 kJ/mol, ΔE +39 ± 3 kJ/mol